Computed reactions, easiest found (electronic energies, gas phase; products apart; closed-shell steps only)

**C/N=C(\C)ON**
→ CC(=O)N(C)N: ΔE = -30.4 ± 0.4 kcal/mol; Ea = 47.7 ± 0.4 kcal/mol  ([1,3] shift of a group)
→ C=NC(=C)ON.[H][H]: ΔE = 45.6 ± 0.4 kcal/mol; Ea = 73.5 ± 0.4 kcal/mol  (loss of hydrogen)
→ C[C]NC.N=O: ΔE = 70.6 ± 2.0 kcal/mol; Ea = 75.9 ± 0.4 kcal/mol
→ C=C(NC)ON: ΔE = 11.8 ± 0.4 kcal/mol; Ea = 89.3 ± 0.4 kcal/mol

**C[C@H]1N=N[C@@](C)(CC=O)O1**
→ CC=O.C[C-](CC=O)[N+]#N: ΔE = 32.0 ± 0.7 kcal/mol; Ea = 42.2 ± 0.7 kcal/mol  (retro-[3+2] cycloaddition)
→ CC1=[NH+][N-]C(C)(CC=O)O1: ΔE = 22.5 ± 0.7 kcal/mol; Ea = 60.7 ± 0.7 kcal/mol  ([1,2] hydrogen shift)
→ C.Cc1nnc(CC=O)o1: ΔE = -6.3 ± 0.7 kcal/mol; Ea = 71.2 ± 0.7 kcal/mol  (loss of methane)

**CCC#C/N=C(/C)C=O**
→ CCC=C=NC(C)=C=O: ΔE = -1.9 ± 0.6 kcal/mol; Ea = 49.0 ± 0.7 kcal/mol  ([1,5] hydrogen shift)
→ CCC1=C=NC(C)C1=O: ΔE = 15.8 ± 2.1 kcal/mol; Ea = 66.4 ± 0.7 kcal/mol
→ CCC1=C=N[C@]2(C)O[C@H]12: ΔE = 52.0 ± 2.1 kcal/mol; Ea = 67.2 ± 2.1 kcal/mol
→ C=C(C=O)NC#CCC: ΔE = -1.2 ± 0.6 kcal/mol; Ea = 70.2 ± 0.6 kcal/mol  ([1,3] hydrogen shift)
→ CC(C=O)N=C=C1CC1: ΔE = 13.7 ± 0.6 kcal/mol; Ea = 80.4 ± 0.6 kcal/mol